Computed reactions and their energies (gas phase, no zero-point energy; reactants and products apart; closed-shell steps only; machine-learned potential, ±0.6 kcal/mol)

From C=C[C@](C)(O)[C@@H](C)CF
- C/C=C(/C)O.C=CCF: ΔE = 21.6 kcal/mol
- C=CC(C)(O)C(=C)C.F: ΔE = 12.3 kcal/mol  (loss of hydrogen fluoride)
- C=CC(=C)C(C)CF.O: ΔE = 12.8 kcal/mol  (loss of water)
- C=C/C(C)=C(/C)CF.O: ΔE = 12.4 kcal/mol  (loss of water)
- C=C=C(C)C(C)CF.O: ΔE = 24.2 kcal/mol  (loss of water)
- C=CC(C)=O.CCCF: ΔE = 9.1 kcal/mol
- C.C=CC(=O)C(C)CF: ΔE = 7.4 kcal/mol  (loss of methane)
- C=C.CC(=O)C(C)CF: ΔE = 11.9 kcal/mol  (loss of ethylene)

---

From C=C=CCOC.[CH2-][S+](C)C
- [CH2-]/C(=C\COC)C[S+](C)C: ΔE = -17.3 kcal/mol  (addition)

---

From CC(N)NC=C=NN
- CC=N.N=C/C=N\N: ΔE = -5.8 kcal/mol
- C=CN.N=C/C=N\N: ΔE = -2.8 kcal/mol
- CC(N)/N=C/C=N\N: ΔE = -22.7 kcal/mol  ([1,3] hydrogen shift)
- CC=N.NC=C=NN: ΔE = 17.0 kcal/mol

---

From C=C(S)C(C)F
- C=C1SC1C.F: ΔE = 18.2 kcal/mol  (loss of hydrogen fluoride)
- CC(=S)C(C)F: ΔE = -3.8 kcal/mol  ([1,3] hydrogen shift)
- C[C@]1(S)C[C@@H]1F: ΔE = 11.2 kcal/mol
- C=C(F)C(C)S: ΔE = 1.4 kcal/mol
- C=C=C(C)F.S: ΔE = 36.6 kcal/mol  (loss of hydrogen sulfide)